Calculated start, saddle point and product (gas phase, no zero-point energy; machine-learned potential, ±0.03 eV)

ClC[C@H]1NN[C@](Cl)(Br)N1 → Br.ClCC1NN=C(Cl)N1 (loss of hydrogen bromide)

Start (Å)
Cl -0.9 -2.2 -2.2
C 0.4 -1.3 -1.5
C -0.2 -0.2 -0.6
N -0.8 -0.8 0.6
N -0.7 0.2 1.6
C 0.3 1.2 1.2
Cl 1.6 1.6 2.3
Br -0.6 2.9 0.7
N 0.9 0.6 0.0
H 1.0 -2.0 -0.9
H 0.9 -0.8 -2.3
H -1.0 0.4 -1.1
H -0.2 -1.6 1.0
H -1.5 0.7 1.8
H 1.3 1.3 -0.6

Saddle point (Å), 0.59 eV above the start
Cl -1.0 -2.1 -2.3
C 0.4 -1.3 -1.5
C -0.1 -0.2 -0.6
N -0.9 -0.7 0.5
N -0.5 0.2 1.6
C 0.6 0.8 1.3
Cl 1.4 1.9 2.3
Br -1.8 2.7 0.8
N 1.0 0.5 0.1
H 0.9 -2.0 -1.0
H 1.0 -0.9 -2.3
H -0.7 0.6 -1.1
H -0.6 -1.6 0.8
H -1.2 0.9 1.9
H 1.8 1.0 -0.4

Product (Å), -0.04 eV from the start
Cl -0.6 -2.7 -1.5
C 0.6 -1.6 -0.8
C 0.3 -0.2 -1.1
N -1.0 0.3 -0.5
N -0.6 0.8 0.8
C 0.6 1.1 0.7
Cl 1.5 2.0 1.9
Br -2.6 1.3 3.4
N 1.3 0.7 -0.5
H 0.7 -1.8 0.2
H 1.6 -1.9 -1.3
H 0.2 0.0 -2.2
H -1.6 -0.5 -0.3
H -1.8 1.1 2.3
H 1.7 1.4 -1.0

Changing bonds at start, saddle and product (Å; atoms numbered as listed): N5–H14 1.01, 1.06, 1.94; C6–Br8 2.02, 3.11, 4.29; Br8–H14 2.65, 2.17, 1.44